Lowest calculated barriers found (electronic energies, gas phase; machine-learned potential, ±0.8 kcal/mol)

Reactions of C=C(C)C(=O)/C(Br)=N/CNC

| product | reaction energy (kcal/mol) | barrier (kcal/mol) | kind |
|---|---|---|---|
| C=C(C)C(=O)/C=N/CNCBr | 1.0 | 35.5 |  |